Isomers, calculated energies in eV (electronic energies, gas phase; best shapes found)

| isomer | energy |
|---|---|
| NC1=NC(=S)CCC1 | 0.00 |
| CCCC(=N)N=C=S | 0.41 ± 0.02 |
| NC1(N=C=S)CCC1 | 0.88 ± 0.02 |
| NC(=S)N=C1CCC1 | 0.91 ± 0.02 |

| isomer | energy |
|---|---|
| C=C=C=NC#CN=C | 0.00 |
| C=NC1=[C-][N+]#CC1=C | 0.94 ± 0.03 |
| C=C=C1CN=C=C=N1 | 1.27 ± 0.09 |
| C=NC1=C=NC#CC1 | 2.03 ± 0.02 |

| isomer | energy |
|---|---|
| CC1=COCCC(=N)N1C | 0.00 |
| C=CC(=N)N(C)C(C)C=O | 0.19 ± 0.03 |
| CN/C(C)=C\OCCC#N | 0.19 ± 0.03 |
| C=C1[C@H]2OCC[C@@]2(N)N1C | 0.43 ± 0.03 |
| CCO/C=C(/C)N(C)C#N | 0.55 ± 0.03 |
| CC1=[N+](C)C([NH-])=CCOC1 | 1.73 ± 0.03 |

| isomer | energy |
|---|---|
| CCC/C(C=S)=C/PCl | 0.00 |
| CCC/C(=C/P)C(=S)Cl | 0.68 ± 0.03 |
| CCC/C(C=P)=C(\S)Cl | 0.72 ± 0.03 |
| CCC/C(C=P)=C(/S)Cl | 0.77 ± 0.03 |